Calculated reaction energies (gas phase, no zero-point energy; products apart; from a machine-learned potential, ±0.7 kcal/mol)

C=C/C(=C\C(C)N)CCC
1. CCCC1=CC[C@H]1[C@@H](C)N; energy change +8 kcal/mol
2. C=C=C(/C=C/C)CCC.N; energy change +24 kcal/mol
3. CC/C=C(\C=C\N)CCC; energy change -5 kcal/mol